Lowest calculated barriers found (gas phase, no zero-point energy; relative to separate molecules; products apart, ions in contact; closed-shell steps only; from a machine-learned potential)

{
 "reactant": "CC1N=C[Si](C)(C)OC1=O",
 "reactions_ev": [
  {
   "product": "CC1=C(O)O[Si](C)(C)C=N1",
   "reaction_energy": 0.63,
   "barrier": 3.01,
   "error": 0.03,
   "type": "[1,3] hydrogen shift"
  },
  {
   "product": "CC(=C=O)/N=C\\[Si](C)(C)O",
   "reaction_energy": 1.37,
   "barrier": 3.04,
   "error": 0.03
  },
  {
   "product": "C.Cc1nc[si](C)oc1=O",
   "reaction_energy": 1.9,
   "barrier": 3.08,
   "error": 0.03,
   "type": "loss of methane"
  },
  {
   "product": "C=CC(=O)O[Si](C)(C)C=N",
   "reaction_energy": 0.49,
   "barrier": 3.15,
   "error": 0.03
  },
  {
   "product": "C.C[Si@@]12C=N[C@@H](C1)C(=O)O2",
   "reaction_energy": 0.86,
   "barrier": 3.83,
   "error": 0.03,
   "type": "loss of methane"
  }
 ]
}


{
 "reactant": "CN1CC=C=C(C2(N)C=N2)P1",
 "reactions_ev": [
  {
   "product": "CN1CC#C/C(=C(\\N)C=N)P1",
   "reaction_energy": -0.81,
   "barrier": 3.39,
   "error": 0.04
  }
 ]
}


{
 "reactant": "CCN1NC1S.FC1=CCN=N1",
 "reactions_ev": [
  {
   "product": "C/C=[N+]1\\NC1S.FC1=CCN[N-]1",
   "reaction_energy": 1.82,
   "barrier": 1.96,
   "error": 0.09,
   "type": "hydrogen transfer between molecules"
  }
 ]
}


{
 "reactant": "FC(=S)OC#CS",
 "reactions_ev": [
  {
   "product": "FC(=S)OC1=CS1",
   "reaction_energy": 0.42,
   "barrier": 2.09,
   "error": 0.02
  },
  {
   "product": "FC#CS.O=C=S",
   "reaction_energy": -0.65,
   "barrier": 2.74,
   "error": 0.02
  }
 ]
}


{
 "reactant": "C=C=C(Cl)/C(C)=C/C",
 "reactions_ev": [
  {
   "product": "C=C1C(Cl)=C(C)C1C",
   "reaction_energy": -0.44,
   "barrier": 1.36,
   "error": 0.03,
   "type": "ring closure (ring of 4)"
  },
  {
   "product": "C=C=C=C(C)C=C.Cl",
   "reaction_energy": 0.97,
   "barrier": 2.64,
   "error": 0.02,
   "type": "loss of hydrogen chloride"
  },
  {
   "product": "C=CC1(C)C(C)=C1Cl",
   "reaction_energy": 0.77,
   "barrier": 2.65,
   "error": 0.02
  },
  {
   "product": "C=C/C(C)=C(/Cl)C=C",
   "reaction_energy": -0.65,
   "barrier": 2.93,
   "error": 0.02,
   "type": "[1,5] hydrogen shift"
  },
  {
   "product": "CC#CC.CC#CCl",
   "reaction_energy": 1.76,
   "barrier": 3.36,
   "error": 0.02
  }
 ]
}


{
 "reactant": "C1=CC2(C1)OO2",
 "reactions_ev": [
  {
   "product": "C1=CC1.O=C=O",
   "reaction_energy": -2.93,
   "barrier": 1.14,
   "error": 0.1,
   "type": "loss of carbon dioxide"
  },
  {
   "product": "C=CC=C1OO1",
   "reaction_energy": -0.01,
   "barrier": 1.75,
   "error": 0.02,
   "type": "ring opening"
  }
 ]
}


{
 "reactant": "C/C=C(/C=O)N(C)C(=N)O",
 "reactions_ev": [
  {
   "product": "C/C=C(/C=O)N(C)C(N)=O",
   "reaction_energy": -0.68,
   "barrier": 1.45,
   "error": 0.03,
   "type": "[1,3] hydrogen shift"
  },
  {
   "product": "CC1NC(O)=[N+](C)/C1=C/[O-]",
   "reaction_energy": 1.02,
   "barrier": 1.64,
   "error": 0.03,
   "type": "ring closure (ring of 5)"
  },
  {
   "product": "C/C=C1/C(O)N=C(O)N1C",
   "reaction_energy": -0.19,
   "barrier": 1.78,
   "error": 0.03
  },
  {
   "product": "C=C/C(C=O)=N\\C.N=CO",
   "reaction_energy": 1.27,
   "barrier": 3.93,
   "error": 0.03
  }
 ]
}


{
 "reactant": "CCNCC1(O)CN1C",
 "reactions_ev": [
  {
   "product": "CCNCC(=O)CNC",
   "reaction_energy": -0.74,
   "barrier": 1.81,
   "error": 0.03
  },
  {
   "product": "[CH2-]/[N+](C)=C(/O)CNCC",
   "reaction_energy": 1.26,
   "barrier": 2.04,
   "error": 0.03,
   "type": "ring opening"
  },
  {
   "product": "CCN/C=C(\\O)CNC",
   "reaction_energy": -0.55,
   "barrier": 2.65,
   "error": 0.03
  },
  {
   "product": "CCNCC(=O)N(C)C",
   "reaction_energy": -1.3,
   "barrier": 3.07,
   "error": 0.03
  },
  {
   "product": "C=C.CN1CC1(O)CN",
   "reaction_energy": 0.86,
   "barrier": 3.13,
   "error": 0.03,
   "type": "loss of ethylene"
  },
  {
   "product": "CCN/C=C1\\CN1C.O",
   "reaction_energy": 1.13,
   "barrier": 3.66,
   "error": 0.03,
   "type": "loss of water"
  },
  {
   "product": "C.C=NCC1(O)CN1C",
   "reaction_energy": 0.78,
   "barrier": 3.86,
   "error": 0.09,
   "type": "loss of methane"
  },
  {
   "product": "CCNCC1=CN1C.O",
   "reaction_energy": 2.44,
   "barrier": 3.89,
   "error": 0.03,
   "type": "loss of water"
  },
  {
   "product": "CCNC.CN1CC1=O",
   "reaction_energy": 0.93,
   "barrier": 4.32,
   "error": 0.03
  }
 ]
}


{
 "reactant": "CC(N)S/C=C(/O)Br",
 "reactions_ev": [
  {
   "product": "CC=N.O/C(Br)=C/S",
   "reaction_energy": 0.93,
   "barrier": 1.68,
   "error": 0.03
  },
  {
   "product": "CC=N.OC(Br)C=S",
   "reaction_energy": 0.73,
   "barrier": 1.8,
   "error": 0.02
  },
  {
   "product": "Br.CC(N)SC=C=O",
   "reaction_energy": 0.39,
   "barrier": 2.03,
   "error": 0.03,
   "type": "loss of hydrogen bromide"
  }
 ]
}


{
 "reactant": "NC[C@@]1(F)O[C@@]1(O)Cl",
 "reactions_ev": [
  {
   "product": "NCC(O)(F)C(=O)Cl",
   "reaction_energy": -1.18,
   "barrier": 1.08,
   "error": 0.02
  },
  {
   "product": "Cl.NCC1(F)OC1=O",
   "reaction_energy": 0.32,
   "barrier": 1.48,
   "error": 0.02,
   "type": "loss of hydrogen chloride"
  }
 ]
}


{
 "reactant": "C=C1NCN1C.O=C1CCNC1",
 "reactions_ev": [
  {
   "product": "CN1CNC1(C)OC1=CCNC1",
   "reaction_energy": -0.21,
   "barrier": 1.23,
   "error": 0.04,
   "type": "addition"
  },
  {
   "product": "CN1CNC1(C)OC1=CNCC1",
   "reaction_energy": -0.33,
   "barrier": 1.33,
   "error": 0.04,
   "type": "addition"
  },
  {
   "product": "CN1CN=C1COC1CCNC1",
   "reaction_energy": -0.21,
   "barrier": 2.19,
   "error": 0.04,
   "type": "addition"
  }
 ]
}


{
 "reactant": "C#CC1=C(Br)CC=CN1",
 "reactions_ev": [
  {
   "product": "C#CC1=C(Br)[CH-]C=C[NH2+]1",
   "reaction_energy": 1.74,
   "barrier": 2.36,
   "error": 0.03,
   "type": "hydrogen shift"
  },
  {
   "product": "C#CC1=NC[C@@H]2C[C@]12Br",
   "reaction_energy": 0.53,
   "barrier": 3.18,
   "error": 0.03
  },
  {
   "product": "C#C[C@@H]1N=C[C@@H]2C[C@@]21Br",
   "reaction_energy": 0.67,
   "barrier": 3.36,
   "error": 0.03
  }
 ]
}